Computed barriers and reaction energies (gas phase, no zero-point energy; products apart; ±0.6 kcal/mol)

C[C@H](C#C[OH:1])[N:2]1C[C@H]1C>>CC(C#C[O-:1])[NH+:2]1CC1C
broken O1-H3; formed N2-H3
barrier 38 kcal/mol   energy change 8 kcal/mol

C[C@H:1](C#[C:2]O)[N:3]1C[C@H:4]1C>>C[C:4]1=[N:3]C1.C[CH:1]=C=[CH:2]O
broken C1-N3, C4-H5; formed C2-H5
barrier 50 kcal/mol   energy change 15 kcal/mol

C[C@H:1](C#[C:2]O)[N:3]1[CH2:4][C@H:5]1C>>C[CH:1]=C=[C:2](O)[CH2:4]/[N:3]=[CH:5]\C
broken C1-N3, C4-C5; formed C2-C4
barrier 60 kcal/mol   energy change -24 kcal/mol

C[C@H:1](C#[C:2]O)[N:3]1[CH2:4][C@H:5]1C>>C[CH:1]=C=[C:2](O)[CH:5](C)[N:3]=[CH2:4]
broken C1-N3, C4-C5; formed C2-C5
barrier 60 kcal/mol   energy change -23 kcal/mol

C[C@@H](N1C[C@H]1C)[C:1]#C[OH:2]>>C[C@@H](N1C[C@H]1C)[CH:1]=C=[O:2]
broken O2-H3; formed C1-H3
barrier 61 kcal/mol   energy change -32 kcal/mol